Loss of acetone, calculated (gas phase, electronic energies; products apart; closed-shell steps only; ±0.6 kcal/mol)

barrier, reaction energy in kcal/mol
C=C(C)OC(O)(Cl)CC → CC(C)=O.CCC(=O)Cl: 25, -11
C=C(C)OC(O)(Cl)CC → C/C=C(\O)Cl.CC(C)=O: 48, +9
C=C(C)O[C@]1(Cl)CC[C@@H](C)O1 → CC(C)=O.CC1CC=C(Cl)O1: 50, +10
C=C(C)OCCBr → C=CBr.CC(C)=O: 51, +7
CCC(=C=C=O)OC(C)C → CC(C)=O.CCC#CC=O: 55, +18
CN(C[SiH3])C([SiH3])C(C)(C)O → CC(C)=O.CN(C[SiH3])C[SiH3]: 87, +10